Computed activation energies (gas phase, electronic energies; relative to separate molecules)

# CC(=O)NC=C=O.c1ccoc1
- CC(=O)/N=C/C(=O)C1C=COC1: activation energy 43.7 ± 0.8 kcal/mol  (addition)
- C/C(=N/C=C=O)OC1C=COC1: activation energy 49.7 ± 0.8 kcal/mol  (addition)

# C=C(C)C=C=O.c1ccncc1
- CC1=CC(=O)[C@H]2C=NC=C[C@H]2C1: activation energy 36.8 ± 0.8 kcal/mol  ([4+2] cycloaddition)

# C=C=C1CSC(C)OC1(O)O
- C=C=C(CSC(C)O)C(=O)O: activation energy 39.2 ± 0.8 kcal/mol
- CC#CCSC(C)OC(=O)O: activation energy 40.4 ± 0.8 kcal/mol
- C=C=C1CSC(C)OC1=O.O: activation energy 45.4 ± 0.8 kcal/mol  (loss of water)
- C=CC1(C(=O)O)CS1.CC=O: activation energy 57.7 ± 0.8 kcal/mol  (loss of acetaldehyde)
- C=C=C(CSC=C)C(O)(O)O: activation energy 65.3 ± 0.8 kcal/mol
- C#CC(=C)C(O)(O)OC(C)S: activation energy 66.8 ± 0.8 kcal/mol

# O=C=CC(F)(F)F.O=[N+]([O-])O
- O=[N+]([O-])O/C(O)=C/C(F)(F)F: activation energy 15.8 ± 0.8 kcal/mol  (addition)
- O=C1ON(O)OC1C(F)(F)F: activation energy 39.6 ± 0.8 kcal/mol  ([3+2] cycloaddition)

# C1=CCC=C1.CP(C)C=C=O
- CP(C)[C@H]1C(=O)[C@@H]2CC=C[C@@H]21: activation energy 22.7 ± 0.9 kcal/mol  ([2+2] cycloaddition)
- CP(C)/C=C(\O)C1C=CC=C1: activation energy 34.3 ± 0.8 kcal/mol  (addition)
- CP(C)C(=C=O)C1C=CCC1: activation energy 41.8 ± 0.8 kcal/mol  (addition)
- CP(C)C#COC1CC=CC1: activation energy 47.3 ± 0.8 kcal/mol  (addition)
- CP(C=C=O)CC1C=CCC1: activation energy 56.9 ± 0.8 kcal/mol  (addition)

# CN(C)/C=C\C(F)F.P
- CN(C)C(P)CC(F)F: activation energy 35.7 ± 0.6 kcal/mol  (addition)
- CN(C)CC(P)C(F)F: activation energy 50.7 ± 0.6 kcal/mol  (addition)

# C[C@]1(N=O)BCCO[Si@]1(C)S
- CC1=[N+]2O[BH-]2CCO[Si]1(C)S: activation energy 10.0 ± 0.8 kcal/mol
- C/C(BCCO[Si](C)=S)=N\O: activation energy 23.8 ± 0.8 kcal/mol
- C[C@]1(N=O)[BH2-]CC=[O+][Si@]1(C)S: activation energy 27.1 ± 0.8 kcal/mol  (hydrogen shift)
- CC(BCCO[Si](C)=S)N=O: activation energy 51.4 ± 0.8 kcal/mol
- C=CB[C@](C)(N=O)[Si@](C)(O)S: activation energy 58.5 ± 0.8 kcal/mol

# CN(C)/C=C\F.[SiH4]
- CN(C)CC(F)[SiH3]: activation energy 50.2 ± 0.5 kcal/mol  (addition)
- C=CN(C)C.F[SiH3]: activation energy 54.4 ± 0.6 kcal/mol
- CN(C)C([SiH3])CF: activation energy 62.9 ± 0.5 kcal/mol  (addition)

# CC([OH2+])OC(F)(F)F
- CC=[OH+].F.O=C(F)F: activation energy 16.9 ± 0.6 kcal/mol
- CC=[OH+].OC(F)(F)F: activation energy 27.5 ± 0.6 kcal/mol

# C#N.C=C(C)C=C=O
- CC1=CC(=O)N=CC1: activation energy 24.6 ± 0.6 kcal/mol  ([4+2] cycloaddition)
- CC1=CC(=O)C=NC1: activation energy 31.4 ± 0.6 kcal/mol  ([4+2] cycloaddition)
- C/C(=C/C=O)CC#N: activation energy 36.6 ± 0.6 kcal/mol  (addition)
- [C-]#[N+]C(=O)C=C(C)C: activation energy 37.9 ± 0.6 kcal/mol  (addition)
- CC(=C=C=O)CC=N: activation energy 38.2 ± 0.6 kcal/mol  (addition)
- C=C(C)C#COC=N: activation energy 46.7 ± 0.6 kcal/mol  (addition)
- C=NCC(C)=C=C=O: activation energy 53.8 ± 0.6 kcal/mol  (addition)

# C#[N+][O-].CN(C)/C=C/C(F)(F)F
- CN(C)[C@H]1ON=C[C@@H]1C(F)(F)F: activation energy 9.4 ± 0.8 kcal/mol  ([3+2] cycloaddition)
- C[N+](C)(/C=N\[O-])/C=C/C(F)(F)F: activation energy 21.2 ± 0.9 kcal/mol  (addition)
- C[N+](C)=CC(/C=N/[O-])C(F)(F)F: activation energy 25.9 ± 0.9 kcal/mol  (addition)
- C#N.CN(C)[C@H]1O[C@@H]1C(F)(F)F: activation energy 47.3 ± 0.8 kcal/mol
- CN(C)C(C=C(F)F)O/N=C\F: activation energy 48.2 ± 0.8 kcal/mol

# O=C=C[SiH3].P
- O/C(P)=C\[SiH3]: activation energy 43.8 ± 0.3 kcal/mol  (addition)
- O=CC([SiH3])P: activation energy 50.3 ± 0.4 kcal/mol  (addition)
- O=C(P)C[SiH3]: activation energy 51.4 ± 0.3 kcal/mol  (addition)
- O=C=C[SiH2]P.[H][H]: activation energy 59.5 ± 0.4 kcal/mol